Lowest calculated barriers found (gas phase, electronic energies; reactants and products apart; closed-shell steps only)

reaction, reaction energy, barrier (kJ/mol)
CS(=O)(=O)C1=NNCC1 >> C=S(=O)(O)C1=NNCC1  191 ± 3  269 ± 3
CS(=O)(=O)C1=NNCC1 >> C=[NH+][N-]C(=C)S(C)(=O)=O  139 ± 3  274 ± 3
CS(=O)(=O)C1=NNCC1 >> CS(=O)([O-])=C1CCN=[NH+]1  81 ± 3  284 ± 3
CS(=O)(=O)C1=NNCC1 >> CS(=O)([O-])=C1CC=[NH+]N1  219 ± 3  418 ± 3
CSC#CN1C=CCC1 >> C#CSC.C1=CCN=C1  48 ± 3  269 ± 3
CSC#CN1C=CCC1 >> CSC=C=[N+]1[CH-]C=CC1  82 ± 3  289 ± 3
COS(=O)(=O)c1cccc(C(F)F)c1 >> C=O.O=S(=O)=C1C=C(C(F)F)C=CC1  277 ± 4  301 ± 4
C=C(S)C(C)=N.O=NC1(Cl)C=C1 >> CC(=N)C(=S)C[C@@H]1C[C@@]1(Cl)N=O  -192 ± 4  90 ± 4
C=C=C1CNC1(C)ON >> C=C=C1CN=C1C.NO  59 ± 3  205 ± 3
C=C=C1CNC1(C)ON >> C=C(NCC#CC)ON  -16 ± 3  232 ± 3
C=C=C1CNC1(C)ON >> C=C=C=C(C)ON.C=N  104 ± 3  300 ± 3
C=C=C1CNC1(C)ON >> C=C[C@@]12CN1[C@@]2(C)ON  24 ± 3  344 ± 3
C=C=C1CNC1(C)ON >> C=C[C@@]12CN[C@]1(C)ON2  -38 ± 3  393 ± 3
CC(C)/C(N)=C(/N)CN >> CC(C)[C@@H](N)[C@@]1(N)CN1  66 ± 3  273 ± 3
CC(C)/C(N)=C(/N)CN >> CCC.N=C=C(N)CN  146 ± 3  486 ± 3
C=CC/C(=N\O)N(C)C >> C[C@@H]1C[C@@]1(N=O)N(C)C  98 ± 3  196 ± 3
C=CC/C(=N\O)N(C)C >> CC1CC(N(C)C)=NO1  -62 ± 3  215 ± 3
C=CC/C(=N\O)N(C)C >> CN(C)C1=NOCCC1  -36 ± 3  301 ± 3
C=CC/C(=N\O)N(C)C >> C#C.C=C(NO)N(C)C  226 ± 3  336 ± 3
C=CC/C(C#CC)=N\O >> CC#CC1=NOC(C)C1  -65 ± 3  215 ± 3
C=CC/C(C#CC)=N\O >> C=C=C.CC=C=C=NO  218 ± 3  323 ± 3
C=CC/C(C#CC)=N\O >> CC1=C=C(NO)CC=C1  67 ± 3  325 ± 3
C=CC/C(C#CC)=N\O >> CC1=C/C(=N/O)C=CC1  -183 ± 3  362 ± 3
BC(=C)N(CC)CC(C)CO >> B[C@@H]1COC[C@H](C)CN1CC  19 ± 3  204 ± 3
BC(=C)N(CC)CC(C)CO >> B[C@@H]1COC[C@@H](C)CN1CC  11 ± 3  205 ± 3
BC(=C)N(CC)CC(C)CO >> [BH3-]C1=[N+](CC)CC(C)COC1  -13 ± 3  232 ± 3
BC(=C)N(CC)CC(C)CO >> CC[N+]1=C([BH2-]O)CCC(C)C1  -200 ± 3  380 ± 9
CCC1(F)CCC(O)=C1N=O >> CCC1(F)CCC(=O)/C1=N\O  -52 ± 3  3 ± 3
CCC1(F)CCC(O)=C1N=O >> CCC1=CCC(O)=C1N=O.F  53 ± 3  267 ± 3
CCC1(F)CCC(O)=C1N=O >> C/C=C(O)\C(N=O)=C(\F)CC  125 ± 3  499 ± 3
C=C(C)CC1(CBr)CN1 >> BrCC1=NC1.C=C(C)C  134 ± 3  230 ± 3
C=C(C)CC1(CBr)CN1 >> C=C(C)C/C(=C/Br)CN  -29 ± 3  278 ± 3
C=C(C)CC1(CBr)CN1 >> C=C(C)/C=C(\CN)CBr  -39 ± 3  284 ± 3
C=C(C)CC1(CBr)CN1 >> C[C@@H]1CN2C[C@]2(CBr)C1  -42 ± 3  376 ± 3
C=C=NC(=C/C)/C(C)=C/C >> C.C=C=NC(=C=CC)C=C  140 ± 3  396 ± 3